Lowest calculated barriers found (gas phase, no zero-point energy; products apart; closed-shell steps only; ±0.6 kcal/mol)

**CSC/C(=N\O)[Si](C)(C)C**
1. C=C(N=O)[Si](C)(C)C.CS; activation energy 49.6 kcal/mol; ΔE = +41.7 kcal/mol  (loss of methanethiol)
2. C=C(NO)[Si](C)(C)C.C=S; activation energy 52.4 kcal/mol; ΔE = +41.2 kcal/mol
3. CSC/C(=[NH+]\[O-])[Si](C)(C)C; activation energy 57.0 kcal/mol; ΔE = +8.3 kcal/mol  ([1,2] hydrogen shift)
4. CSC.C[Si](C)(C)C#[N+][O-]; activation energy 69.6 kcal/mol; ΔE = +17.5 kcal/mol

**C#CCC/C(=N/O)C(=C)C**
1. C#CCCC(N=O)=C(C)C; activation energy 34.2 kcal/mol; ΔE = +8.9 kcal/mol  ([1,5] hydrogen shift)

**C/C=C(\CCC)C(C)CC**
1. C/C=C(/CC)CCC.C=C; activation energy 108.3 kcal/mol; ΔE = +25.6 kcal/mol  (loss of ethylene)

**COCC/C=N/O**
1. COCCC#N.O; activation energy 60.6 kcal/mol; ΔE = -32.4 kcal/mol  (loss of water)
2. COC/C=C/NO; activation energy 69.5 kcal/mol; ΔE = +13.6 kcal/mol  ([1,3] hydrogen shift)
3. COCCCN=O; activation energy 75.7 kcal/mol; ΔE = +15.4 kcal/mol  ([1,3] hydrogen shift)
4. ONC1CCOC1; activation energy 93.8 kcal/mol; ΔE = -4.4 kcal/mol